Isomers, calculated energies in kcal/mol (gas phase, no zero-point energy; best shapes found; from a machine-learned potential, ±0.6 kcal/mol)

isomer,energy
CN(Br)C(=O)SC=O,0.0
CN(Br)C1(C=O)OS1,48.0
C/N=C1\OOC1SBr,67.7
CN(Br)[C@@]12OO[C@@H]1S2,106.0
C/[N+](Br)=C1/OOC1[S-],112.8

---

isomer,energy
CC(=O)C(C)C(C)(N)N,0.0
C[C@H]1[C@@](C)(N)N[C@@]1(C)O,12.2
C/C(O)=C(/C)C(C)(N)N,16.3

---

isomer,energy
CC(N)C1=NCCC1,0.0
C=C1N[C@@H](C)N[C@H]1C,7.0
C=C(/N=C/C)C(C)N,17.0
C=CNC(=C)C(C)N,19.8
C=C/N=C(/C)C(C)N,20.3

---

isomer,energy
C[C@@H]1CC=CC[C@H]1C(F)(F)F,0.0
C[C@@H]1CC=CC[C@@H]1C(F)(F)F,0.3
FC(F)(F)C1CC=CCCC1,5.0
C=CCCC(C=C)C(F)(F)F,23.8
C=CC[C@@H]1CC[C@@H]1C(F)(F)F,26.8

---

isomer,energy
C=C1C=CN(C)CC1=O,0.0
C=C1C=CN(C)C=C1O,2.2
C=N/C=C\C(=C)C(=C)O,25.8

---

isomer,energy
C=C1N=C(C)C[SiH]1O,0.0
C=C1C[SiH](O)C(C)=N1,2.5
CC1=C[SiH](O)C(C)=N1,2.6
C=C1C[SiH](O)C(=C)N1,5.0
C=C=NC(=C)[SiH](C)O,25.8
C=C1N2C[C@@H]2C[Si@H]1O,25.9
C=C(N=C(C)C)[SiH]=O,34.2
C=C(C)/N=C(/C)[Si-]=[OH+],38.5
C=C(C)/N=C1/C[SiH]1O,48.0